Computed barriers for different R in [R]C1=CCC1 (loss of hydrogen) (gas phase, no zero-point energy; products apart; closed-shell steps only; lowest routes found)

R = dihydroxyboryl: OB(O)C1=CCC1 → OB(O)C1=CC=C1.[H][H]

| R | barrier (kcal/mol) | reaction energy (kcal/mol) |
|---|---|---|
| dihydroxyboryl | 96.1 ± 0.5 | 69.3 ± 0.5 |
| H | 96.7 ± 0.2 | 71.3 ± 0.2 |
| bromo | 98.2 ± 0.3 | 72.7 ± 0.4 |
| chloro | 98.3 ± 0.3 | 72.8 ± 0.3 |
| hydroxy | 98.3 ± 0.2 | 72.2 ± 0.2 |
| fluoro | 98.6 ± 0.3 | 74.1 ± 0.3 |